Calculated reactions, lowest barriers found (electronic energies, gas phase; machine-learned potential)

**CCC1=C[C@@H]2S[C@H]1C2(C)C**
* CC[C@@]12C=CC(C)(C)[C@@H]1S2, barrier 17 ± 2 kcal/mol, ΔE = -28 ± 1 kcal/mol